Hydrogen transfer between molecules: 20 computed examples (gas phase, electronic energies; relative to the pair in contact; products in contact; from a machine-learned potential, ±0.6 kcal/mol)

barrier, reaction energy in kcal/mol
C=[NH2+].CP(C)C1=CCC1>>C=N.C[PH+](C)C1=CCC1  1  -7
FC(F)(F)C1=CCC1.[OH-]>>FC(F)(F)C1=[C-]CC1.O  2  -3
ClC1=CCC1.[OH-]>>ClC1=[C-]CC1.O  2  -2
CS(=O)(=O)C1=CCC1.[OH-]>>C=S(=O)([O-])C1=CCC1.O  2  -6
C1=C(c2ccco2)CC1.[OH-]>>O.[c-]1ccoc1C1=CCC1  3  0
ClCC1=CCC1.[OH3+]>>ClC[C+]1CCC1.O  6  5
FC(F)(F)C1=CCC1.[OH-]>>FC(F)(F)C1=CC[CH-]1.O  6  2
ClC1=CCC1.[OH-]>>ClC1=C[CH-]C1.O  6  -1
C[O-].[SiH3]C1=CCC1>>CO.[SiH3]C1=CC[CH-]1  7  5
C1=C(C2CC2)CC1.[OH-]>>O.[C-]1=C(C2CC2)CC1  9  8
C1=CCC1.C[O-]>>C1=CC[CH-]1.CO  10  9
CCC1=CCC1.[OH-]>>CCC1=C[CH-]C1.O  12  11
BrC1=CCC1.[CH2-]C#N>>BrC1=[C-]CC1.CC#N  15  8
C=C(C)C1=CCC1.[NH4+]>>N.[CH2+]C(C)=C1CCC1  15  14
C#CC1=CCC1.[CH2-]C#N>>CC#N.[CH-]=C=C1C=CC1  16  0
N#CC1=CCC1.[CH2-]C#N>>CC#N.N#CC1=CC[CH-]1  16  8
CS(=O)(=O)C1=CCC1.[OH-]>>CS(=O)(=O)C1=CC[CH-]1.O  18  9
C#CC1=CCC1.[CH2-]C#N>>C#CC1=CC[CH-]1.CC#N  20  13
ClCC1=CCC1.[CH2-]C#N>>CC#N.ClCC1=[C-]CC1  20  16
ClCC1=CCC1.[CH2-]C#N>>CC#N.ClCC1=CC[CH-]1  22  17